Loss of ethanol: 5 computed examples (gas phase, electronic energies; products apart; closed-shell steps only; machine-learned potential)

(reaction energy; eV)
CCO[C@@H](N)[C@@H]1CN1 → CCO.N=CC1CN1: +0.70 ± 0.02
CCOC(N)(F)C=O → CCO.N=C(F)C=O: +0.89 ± 0.02
BC[C@@]1(C)O[C@@]1(N)OCC → BCC1(C)OC1=N.CCO: +0.92 ± 0.03
CCO[C@@H](N)[C@@H]1CN1 → CCO.N/C=C1\CN1: +1.32 ± 0.02
CC(O)(C=O)CCO → CC(=O)C=O.CCO: +0.77 ± 0.01